Addition: 25 computed examples (gas phase, electronic energies; relative to separate molecules; closed-shell steps only)

barrier, reaction energy in kcal/mol
C#N.S=C=NCOc1ccccc1 | N=CC(=S)/N=C\Oc1ccccc1 | 45.9 ± 0.9 | -0.9 ± 0.9
NCN=C=S.O=CO | NCNC(=S)OC=O | 18.5 ± 0.6 | -6.4 ± 0.6
COCCN=C=S.Cl | COCCNC(=S)Cl | 25.9 ± 0.6 | -7.9 ± 0.6
Fc1ccc(CN=C=S)cc1.[N-]=[N+]=N | [N-]=[N+]=N/C(S)=N\Cc1ccc(F)cc1 | 32.0 ± 1.0 | 0.2 ± 1.0
C=P.S=C=NCCc1ccccc1 | CPC(=S)/N=C/Cc1ccccc1 | 29.6 ± 0.9 | -16.4 ± 0.9
BO.CS(=O)(=O)CN=C=S | C[SH](=O)(CN=C=S)OBO | 31.0 ± 0.8 | 11.4 ± 0.7
CC(=O)O.S=C=NCS | CC(O)OC(=S)/N=C\S | 59.8 ± 0.7 | 8.2 ± 0.7
CCN=C=S.S | CCN=C(S)S | 35.0 ± 0.5 | -1.3 ± 0.4
C#N.Nc1ccc(CN=C=S)cc1 | N=CC1C=C(CN=C=S)C=CC1=N | 38.8 ± 0.9 | 19.1 ± 0.9
CN=C=S.OO | C/N=C(/S)OO | 38.8 ± 0.4 | 2.5 ± 0.5
C=CC=C.Cc1ccc(CN=C=S)cc1 | C/C=C\Cc1cc(C)ccc1CN=C=S | 44.9 ± 2.3 | -23.6 ± 1.1
S=C=NCS.c1cc[nH]c1 | S=C(NCS)C1C=CC=N1 | 44.6 ± 0.7 | -7.7 ± 0.7
CC#CCN=C=S.S | C/C=C(/S)CN=C=S | 53.4 ± 0.6 | -33.0 ± 0.6
C=CO.O=C(O)CN=C=S | CC(O)OC(=O)CN=C=S | 25.0 ± 0.7 | -23.7 ± 0.7
C1=CCC=C1.N#CCCN=C=S | S=C=NCC=C=NC1C=CCC1 | 39.2 ± 0.8 | 8.2 ± 0.8
CC(C)=N[SiH3].SC1=CCSC1 | CC(C)=N[SiH2]C1(S)CCSC1 | 52.9 ± 0.8 | -31.0 ± 0.8
CN=C=S.[N-]=[N+]=N | C/N=C/SN=[N+]=[N-] | 49.4 ± 0.5 | 12.2 ± 0.5
S=C=NCCl.c1ccoc1 | S/C(=N/CCl)c1ccoc1 | 53.6 ± 0.8 | -7.0 ± 0.7
BC.NC(=O)CN=C=S | CBS/C=N/CC(N)=O | 5.3 ± 0.6 | -36.4 ± 0.6
F.S=C=NCc1ccco1 | F[C@@H]1C=CO[C@H]1CN=C=S | 54.0 ± 0.7 | 2.5 ± 0.7
C=P.OCCCN=C=S | CPC(=S)/N=C\CCO | 26.5 ± 0.6 | -16.1 ± 0.6
BO.N#Cc1ccc(CN=C=S)cc1 | BO[C@@H]1C=C(C#N)C=C[C@H]1CN=C=S | 69.9 ± 1.0 | 20.3 ± 1.0
NO.S=C=NCc1ccncc1 | ONC1CC(CN=C=S)=CC=N1 | 59.2 ± 0.9 | 6.5 ± 0.8
C=CCN=C=S.P | C=CC/N=C(\P)S | 58.6 ± 0.5 | -2.7 ± 0.5
CS.[SiH3]CN=C=S | CSC(=S)NC[SiH3] | 31.8 ± 0.5 | -18.7 ± 0.5